Calculated reactions (gas phase, no zero-point energy; relative to separate molecules; closed-shell steps only; machine-learned potential)

C[C@@H](O)[C@H](O)c1cccs1

| product | barrier (eV) | kind |
|---|---|---|
| C/C=C(/O)c1cccs1.O | 3.25 ± 0.03 | loss of water |


C=CCC(O)CO

| product | barrier (eV) | kind |
|---|---|---|
| C=CC.O=CCO | 1.91 ± 0.01 | loss of propene |
| C[C@@H]1C[C@@H](O)CO1 | 2.52 ± 0.01 |  |
| C[C@@H]1C[C@@H](CO)O1 | 2.93 ± 0.01 |  |
| OC1CCCOC1 | 3.11 ± 0.01 |  |
| C=CC/C=C\O.O | 3.30 ± 0.01 | loss of water |
| OCC1CCCO1 | 3.31 ± 0.01 |  |
| C=CCCO.C=O | 4.68 ± 0.01 | loss of formaldehyde |


CC1=C[SiH]1O.CN1CC1(C)F

| product | barrier (eV) | kind |
|---|---|---|
| C[C@@H](/C=[SiH]/O)C[C@]1(F)CN1C | 3.07 ± 0.03 |  |